Calculated barriers for different R in [R]CC(=O)O with formic acid (addition) (gas phase, no zero-point energy; relative to separate molecules; lowest routes found; from a machine-learned potential)

R = fluoro: O=C(O)CF.O=CO → O=COC(O)(O)CF

R,barrier / kcal/mol,reaction energy / kcal/mol
acetoxy,15.1 ± 0.5,2.2 ± 0.4
methyl,14.0 ± 0.3,2.2 ± 0.3
ethyl,17.0 ± 0.4,2.8 ± 0.4
carboxymethyl,14.6 ± 0.5,3.1 ± 0.4
trifluoromethyl,15.9 ± 0.8,3.9 ± 0.8
amino,15.7 ± 0.6,0.1 ± 0.6
fluoro,13.2 ± 0.6,1.2 ± 0.6
hydroxy,15.1 ± 0.4,2.2 ± 0.3
vinyl,14.4 ± 0.4,1.7 ± 0.4
methoxy,15.0 ± 0.4,0.6 ± 0.4
methoxymethyl,15.1 ± 0.4,1.6 ± 0.4